Lowest calculated barriers found (gas phase, no zero-point energy; reactants and products apart; from a machine-learned potential)

COC(=O)/C=C/Cl.O=P(O)(O)O

| product | barrier (kJ/mol) | reaction energy (kJ/mol) |
|---|---|---|
| COC(O)(/C=C/Cl)OP(=O)(O)O | 52 ± 4 | 30 ± 4 |
| COC1=CC(Cl)OP(O)(O)(O)O1 | 137 ± 4 | 85 ± 4 |
| COC(=O)C(CCl)OP(=O)(O)O | 151 ± 4 | -57 ± 4 |
| COC(=O)/C=C/OP(=O)(O)O.Cl | 186 ± 4 | 13 ± 4 |
| COC(=O)CC(Cl)OP(=O)(O)O | 201 ± 4 | -59 ± 4 |

C[C@@H]1C[C@@H](Cl)S[C@@H]1C

| product | barrier (kJ/mol) | reaction energy (kJ/mol) |
|---|---|---|
| C[C@@H]1C=CS[C@@H]1C.Cl | 187 ± 3 | 71 ± 2 |
| C[C@@H]1[C@@H](Cl)CS[C@@H]1C | 288 ± 3 | -3 ± 2 |
| C=C[C@H](C)C[C@H](S)Cl | 295 ± 2 | 102 ± 2 |
| C[C@H](/C=C\Cl)[C@@H](C)S | 320 ± 9 | 82 ± 2 |
| C/C=C(/C)CC(S)Cl | 333 ± 9 | 81 ± 2 |
| C[C@H]1CCS[C@H](Cl)C1 | 388 ± 2 | -6 ± 2 |

C=C1CC1(F)NC

| product | barrier (kJ/mol) | reaction energy (kJ/mol) |
|---|---|---|
| C=C1C/C1=N/C.F | 202 ± 2 | 79 ± 2 |
| C=C1C/C1=N\C.F | 206 ± 2 | 78 ± 2 |
| C=C1C=C1NC.F | 215 ± 2 | 94 ± 2 |
| C=CC/C(F)=N/C | 218 ± 2 | -126 ± 2 |
| CN[C@]12C[C@@]1(F)C2 | 244 ± 2 | 80 ± 2 |

C=C=NOC(=O)C1(C)CC1

| product | barrier (kJ/mol) | reaction energy (kJ/mol) |
|---|---|---|
| CC1(C(=O)OCC#N)CC1 | 87 ± 3 | -250 ± 3 |
| C=[C-][NH+]1OC(=O)C2(C)CC12 | 349 ± 3 | 183 ± 3 |

C[C@@H](N)[C@]1(C)C[C@]1(O)Cl

| product | barrier (kJ/mol) | reaction energy (kJ/mol) |
|---|---|---|
| C[C@@H](N)[C@]1(C)CC1=O.Cl | 185 ± 3 | 79 ± 3 |
| CC(N)C(C)(C)C(=O)Cl | 286 ± 3 | -114 ± 3 |

COC(=O)/C=C/Oc1ccccc1.F

| product | barrier (kJ/mol) | reaction energy (kJ/mol) |
|---|---|---|
| CO.O=C(F)/C=C/Oc1ccccc1 | 173 ± 4 | 41 ± 4 |
| COC(=O)C(F)COc1ccccc1 | 260 ± 4 | -16 ± 4 |
| COC(=O)/C=C/O[C@@H]1C=CC=C[C@H]1F | 305 ± 4 | 99 ± 4 |

CC(C)=CNS.O=[S+]/N=C1/NC(Cl)ON1[O-]

| product | barrier (kJ/mol) | reaction energy (kJ/mol) |
|---|---|---|
| CC(C)=C(NS)OS/N=C1/NC(Cl)ON1O | 155 ± 5 | -46 ± 5 |

O[C@@H]1OC[C@@]12CSN=C2Cl

| product | barrier (kJ/mol) | reaction energy (kJ/mol) |
|---|---|---|
| O=CC1(CO)CSN=C1Cl | 183 ± 3 | -48 ± 3 |
| O=COCC1=C(Cl)NSC1 | 189 ± 3 | -44 ± 3 |
| C=C1CSN=C1Cl.O=CO | 194 ± 3 | -46 ± 3 |
| C=O.O/C=C1/CSN=C1Cl | 250 ± 3 | 55 ± 3 |